Calculated reaction energies (electronic energies, gas phase; relative to the pair in contact; products in contact; closed-shell steps only; ±0.7 kcal/mol)

Start: C/C([O-])=C\S(=O)(=O)Cl.CO
* C[C@@H]([C@@](C)([O-])O)S(=O)(=O)Cl, ΔE = +5 kcal/mol
* C/C([O-])=C\S(=O)(=O)CO.Cl, ΔE = +2 kcal/mol
* CC/C([O-])=C\S(=O)(=O)Cl.O, ΔE = -13 kcal/mol
* COS(=O)(O)=CC(C)=O.[Cl-], ΔE = +31 kcal/mol